Calculated start, saddle point and product (electronic energies, gas phase; ±0.4 kcal/mol)

CCB(C)SC → C=C.CBSC (loss of ethylene)

17
reactant, positions in Å
C 0.419 -1.707 -1.707
C 0.072 -0.211 -1.681
B -0.045 0.308 -0.199
C 1.222 0.488 0.712
S -1.696 0.666 0.370
C -1.508 1.183 2.095
H 0.549 -2.066 -2.727
H -0.372 -2.296 -1.244
H 1.342 -1.910 -1.163
H 0.868 0.345 -2.185
H -0.843 -0.039 -2.252
H 1.074 0.173 1.745
H 1.478 1.551 0.750
H 2.092 -0.035 0.314
H -0.938 2.105 2.157
H -2.504 1.349 2.494
H -1.018 0.407 2.676

17
transition state, 45.1 kcal/mol above the reactant
C 0.252 -1.179 -1.608
C -0.103 0.097 -1.962
B 0.155 0.038 -0.129
C 1.363 1.057 0.129
S -1.589 0.409 0.475
C -1.417 -0.089 2.206
H 1.277 -1.510 -1.673
H -0.501 -1.932 -1.436
H 0.448 -1.072 0.289
H 0.638 0.786 -2.336
H -1.142 0.347 -2.114
H 1.571 1.117 1.198
H 1.136 2.066 -0.214
H 2.289 0.735 -0.356
H -0.678 0.527 2.713
H -2.380 0.052 2.690
H -1.130 -1.135 2.279

17
product, 31.3 kcal/mol relative to the reactant
C 0.637 -1.511 -1.564
C 0.441 -0.461 -2.358
B 0.320 0.826 1.006
C 1.035 2.084 0.421
S -1.445 0.711 0.926
C -1.837 -0.889 1.681
H 1.350 -2.285 -1.813
H 0.092 -1.622 -0.637
H 0.919 -0.064 1.527
H 0.986 -0.348 -3.283
H -0.272 0.310 -2.102
H 1.606 2.583 1.208
H 0.365 2.815 -0.030
H 1.764 1.773 -0.330
H -1.060 -1.163 2.389
H -2.788 -0.796 2.197
H -1.924 -1.651 0.912

Changing bonds at start, saddle and product (Å; atoms numbered as listed): C1-H9 1.09, 1.91, 3.42; C2-B3 1.57, 1.85, 3.60; B3-H9 2.79, 1.22, 1.19